Calculated barriers (gas phase, electronic energies; closed-shell steps only; from a machine-learned potential)

C[C@H]1C(=N)[C@H](O)[C@@]2(O)O[C@@H]12
- C[C@H]1C(=N)[C@H](O)C(=O)[C@H]1O: barrier 180 ± 3 kJ/mol
- C[C@H]1C(=N)C(O)=C(O)[C@H]1O: barrier 232 ± 3 kJ/mol
- C=C(C)C(=N)C(O)C(=O)O: barrier 232 ± 3 kJ/mol
- C[C@H]1C(=N)[C@H](O)C(=O)[C@@H]1O: barrier 247 ± 3 kJ/mol
- C[C@@H]1[C@@H]2O[C@]2(O)[C@H]2O[C@]21N: barrier 289 ± 3 kJ/mol
- C[C@H]1C(=N)[C@H](O)C(=O)C1=O.[H][H]: barrier 295 ± 3 kJ/mol
- C[C@@H](C(=N)[CH-][OH2+])[C@@H]1OC1=O: barrier 337 ± 3 kJ/mol


OC#CC#CN1CC=N1
- OC#CC1=C=NCC=N1: barrier 82 ± 9 kJ/mol
- C=C/N=N/C#CC#CO: barrier 111 ± 3 kJ/mol
- C=C/N=N\C#CC#CO: barrier 165 ± 9 kJ/mol


OCB1CN=CCS1
- C1=[NH+]C[B-]2(CO2)SC1: barrier 167 ± 2 kJ/mol
- OB1CN=CCSC1: barrier 175 ± 2 kJ/mol
- C=CN=C.OCB=S: barrier 195 ± 2 kJ/mol
- B1CN=CCS1.C=O: barrier 383 ± 3 kJ/mol


C=C/N=C(/C)C(C)O
- C[C@H](O)[C@]1(C)CC=N1: barrier 161 ± 2 kJ/mol
- CC1=N[C@H](C)O[C@H]1C: barrier 173 ± 2 kJ/mol
- C/C=C(C)\N=C/CO: barrier 269 ± 2 kJ/mol
- CC1=NCCOC1C: barrier 277 ± 2 kJ/mol
- C=C/N=C(/C)C=C.O: barrier 298 ± 2 kJ/mol
- C=C=N/C(C)=C/C.O: barrier 317 ± 2 kJ/mol
- CC1=NCCCC1O: barrier 412 ± 3 kJ/mol


CC(C)(O)NC(O)O
- CC(C)(O)NC=O.O: barrier 157 ± 2 kJ/mol
- CC(C)(N)O.O=CO: barrier 161 ± 2 kJ/mol
- CC(C)=O.NC(O)O: barrier 191 ± 2 kJ/mol
- CC(C)(O)/N=C\O.O: barrier 218 ± 2 kJ/mol
- CC(C)=NC(O)O.O: barrier 236 ± 2 kJ/mol
- CC(C)(O)/N=C/O.O: barrier 242 ± 2 kJ/mol


C=C(ON)C(C)(F)CC
- C=C(CC)C(=C)ON.F: barrier 242 ± 3 kJ/mol
- C=C(ON)/C(C)=C/C.F: barrier 245 ± 3 kJ/mol
- C/C(F)=C(\C)ON.C=C: barrier 266 ± 3 kJ/mol
- CCC(C)(F)/C=C/[NH2+][O-]: barrier 422 ± 9 kJ/mol